Isomers, calculated energies in kcal/mol (gas phase, no zero-point energy; best shapes found; machine-learned potential, ±0.6 kcal/mol)

O=C=NC/C=C/[SiH3]  0.0
O=C=N[C@@H]1C[C@H]1[SiH3]  6.1
C=CC([SiH3])OC#N  30.2
[SiH3][C@@H]1OC2=NC[C@@H]21  75.8

---

CC(C)=N/C=C\S  0.0
CC(C)=NC1CS1  2.5
C=C(C)/N=C/CS  5.0
C=C(C)N/C=C/S  6.6
CC1=NC(CS)C1  7.1

---

O=C=NC/C=C/CC(=O)O  0.0
C[C@@H]1OC(=O)C[C@@H]1OC#N  15.3
C=CC(CC(=O)O)OC#N  24.1
N#COC1=CCC(O)(O)C1  31.6
C[C@@H]1OC(O)=C[C@@H]1OC#N  33.6

---

O=C/N=C1\CNSC1  0.0
O/C=N\C1=CNSC1  1.0
O=CN1[C@@H]2CSN[C@@H]21  8.2
O/C=N\C12CSN1C2  22.3
[O-]/C=N\C1=CN[SH+]C1  45.0

---

C=C/C(C)=C(\C)Cl  0.0
C=C(Cl)/C(C)=C\C  2.9
CC1=C(Cl)CC1C  6.0

---

C[C@@H]1C[C@@](Cl)(C#N)O[C@@H]1Cl  0.0
C/C(=C/Cl)CC(=N)C(=O)Cl  5.9
C/C(=C\Cl)CC(=N)C(=O)Cl  6.4
C[C@@]12CC(=N)[C@]1(Cl)O[C@H]2Cl  31.0
C[C@@]12CC(=N)[C@]1(Cl)O[C@@H]2Cl  31.6
C=C(C)C(Cl)OC(Cl)=C=N  48.4
C=C(C)[C@@H](Cl)O[C@]1(Cl)C=N1  55.3